Hydrogen shift, carried by another molecule: 6 computed examples (electronic energies, gas phase; reactants and products apart; closed-shell steps only; from a machine-learned potential, ±2 kJ/mol)

(reaction energy, barrier; kJ/mol)
C#CCCCl.NN>>C=C=CCCl.NN  0  192
C#[N+][O-].CCCl>>CCCl.[C-]#[N+]O  61  272
C#[N+][O-].FCCl>>FCCl.[C-]#[N+]O  61  296
C#[N+][O-].ClCCCl>>ClCCCl.[C-]#[N+]O  61  280
C#[N+][O-].NCCCl>>NCCCl.[C-]#[N+]O  61  280
C#[N+][O-].ClCCl>>ClCCl.[C-]#[N+]O  61  295